[R]C=CC with ethanol (addition): computed barriers against R (gas phase, no zero-point energy; relative to separate molecules; closed-shell steps only; lowest routes found)

R = chloromethyl: C/C=C/CCl.CCO → CCOC(CC)CCl

| R | barrier (kJ/mol) | reaction energy (kJ/mol) |
|---|---|---|
| dimethylamino | 153 ± 3 | -68 ± 3 |
| tert-butyl | 222 ± 2 | -65 ± 2 |
| chloromethyl | 231 ± 2 | -72 ± 2 |
| H | 236 ± 1 | -69 ± 1 |
| carbamoyl | 238 ± 3 | -67 ± 3 |